Calculated relative energies of isomers, kcal/mol (gas phase, electronic energies; best shapes found; from a machine-learned potential, ±0.5 kcal/mol)

isomer,energy
C=C(C)C1=CCC(C)CCO1,0.0
CC(C)=C1C=CC(C)CCO1,1.7
C=CC(C)C/C=C(\O)C(=C)C,10.3

isomer,energy
C[SiH]1NPC(=O)N1,0.0
C[SiH](N=C=O)NP,0.6
C[SiH]1N=C(O)PN1,11.0
C[SiH](N=[PH3])N=C=O,15.5
C[SiH](NP)OC#N,20.2